Computed reactant, transition state and product (gas phase, electronic energies; machine-learned potential, ±0.7 kcal/mol)

CCC(=S)C(=O)OC(C)Cl → C=COC(=O)C(=S)CC.Cl (loss of hydrogen chloride)

Reactant (Å):
C -1.639 -2.219 0.724
C -1.701 -0.773 1.223
C -1.713 0.196 0.080
S -2.928 1.182 -0.323
C -0.477 0.185 -0.773
O -0.364 -0.406 -1.809
O 0.499 0.919 -0.187
C 1.749 0.922 -0.852
C 2.493 2.155 -0.428
Cl 2.651 -0.552 -0.390
H -1.632 -2.902 1.572
H -0.741 -2.396 0.135
H -2.503 -2.446 0.103
H -2.592 -0.604 1.824
H -0.821 -0.560 1.836
H 1.592 0.847 -1.923
H 3.473 2.174 -0.895
H 2.611 2.164 0.653
H 1.930 3.035 -0.734

Transition state (Å), 49.8 kcal/mol above it:
C -1.446 -2.326 0.497
C -1.495 -0.903 1.060
C -1.663 0.119 -0.015
S -2.936 1.078 -0.287
C -0.542 0.251 -0.991
O -0.234 -0.444 -1.892
O 0.180 1.484 -0.713
C 1.431 1.452 -1.021
C 2.329 2.320 -0.385
Cl 2.020 -0.287 1.127
H -1.340 -3.028 1.321
H -0.595 -2.457 -0.167
H -2.359 -2.562 -0.047
H -2.323 -0.783 1.756
H -0.549 -0.691 1.569
H 1.764 0.639 -1.658
H 3.287 2.446 -0.870
H 2.458 1.432 0.433
H 1.905 3.178 0.119

Product (Å), at 18.2 kcal/mol:
C -1.564 -2.273 0.539
C -1.597 -0.834 1.060
C -1.660 0.162 -0.059
S -2.948 1.048 -0.466
C -0.418 0.279 -0.891
O -0.100 -0.494 -1.750
O 0.303 1.368 -0.521
C 1.495 1.575 -1.184
C 2.335 2.501 -0.738
Cl 2.353 -0.428 1.654
H -1.523 -2.962 1.380
H -0.697 -2.447 -0.095
H -2.459 -2.486 -0.042
H -2.467 -0.677 1.695
H -0.696 -0.635 1.645
H 1.660 0.940 -2.041
H 3.260 2.669 -1.266
H 2.513 0.509 0.794
H 2.100 3.106 0.124

Bond lengths, start to saddle to product (Å; atoms in order): C8-Cl10 1.79, 2.83, 3.58; C9-H18 1.09, 1.22, 2.52; Cl10-H18 2.91, 1.90, 1.28